Isomers by computed energy, kcal/mol (gas phase, no zero-point energy; best shapes found; from a machine-learned potential)

isomer,energy
C/C(CCl)=N/S,0.0
SN1CC1CCl,22.5 ± 0.4
S[NH+]1C[C-]1CCl,66.9 ± 0.4

isomer,energy
CC[C@](C)(O)[C@@H](N)NC,0.0
CNC(N)C(C)(C)CO,0.9 ± 0.6
CN[C@](C)(CO)[C@@H](C)N,4.9 ± 0.6

isomer,energy
CC1(C#N)CCCC1=S,0.0
C=CC(=S)C(C)(C)C#N,16.9 ± 0.6
CC(C)(C#N)C1=CCS1,17.2 ± 0.6
CC(C)=C=NCC=C=S,51.2 ± 0.6

isomer,energy
CC(=O)C(C)(P)/C=C(\C)C=N,0.0
CC(=C=C(C)C(C)(O)P)C=N,19.5 ± 0.8
CC1=C([C@H](C)[C@](C)(O)P)N=C1,48.7 ± 0.8

isomer,energy
COC(CC(O)N=S)OC,0.0
COC(CN(O)C=S)OC,2.7 ± 2.1
COC(CC(S)N=O)OC,19.2 ± 2.1
COC(CC1SN1O)OC,21.3 ± 2.1

isomer,energy
CS/C(O)=C1/CCCOP1C,0.0
C=C(C(=O)SC)P(C)OCC,0.8 ± 0.8
C=CC/C(=C(\O)SC)P(C)O,9.3 ± 0.8
C/P=C(\CCCO)C(=O)SC,12.3 ± 0.8
CP/C(CCC=O)=C(/O)SC,23.8 ± 0.8

isomer,energy
C[C@H]1[N+]([S-])=CC[C@@]1(C)C=O,0.0
C=C[C@]1(C)CC=NS[C@@H]1O,1.5 ± 2.1
C=CC(C)(C=O)C/C=N/S,14.9 ± 2.1
C=CC(C)(C=O)CCN=S,33.8 ± 2.1

isomer,energy
C[C@]12N[C@H]1C/C(=C/N)C2=O,0.0
C[C@]12N[C@H]1CC(C=N)=C2O,9.0 ± 0.7
CC1=NC1CC(=C=O)CN,43.3 ± 0.7

isomer,energy
C=CC#CC(C)(O)NC,0.0
CC=C=C1OC1(C)NC,15.7 ± 0.6
CC=C=C1CC1(O)NC,17.8 ± 0.6

isomer,energy
ClC1=CN=CCC1,0.0
ClC1=CCCN=C1,1.1 ± 0.5
ClC1C=NC=CC1,1.4 ± 0.5
Cl[C@H]1C=N[C@@H]2C[C@H]12,10.1 ± 0.5
Cl[C@H]1C=N[C@H]2C[C@@H]12,10.9 ± 0.5
Cl[C@]12C=NC[C@H]1C2,11.0 ± 0.5
C=C/N=C\C(=C)Cl,23.6 ± 0.5